Loss of ketene, calculated (gas phase, electronic energies; products apart; closed-shell steps only; from a machine-learned potential)

reaction energy, barrier in kcal/mol
COCCCC=O>>C=C=O.CCOC  +21.7 ± 0.3  92.8 ± 0.3
CC(=O)NCCCC(C)(C)C>>C=C=O.CC(C)(C)CCCN  +43.0 ± 0.8  79.1 ± 0.8
C=CCCCCNC(C)=O>>C=C=O.C=CCCCCN  +42.9 ± 0.7  77.0 ± 0.7
CC(=O)OCCCP(C)(C)=O>>C=C=O.CP(C)(=O)CCCO  +37.8 ± 0.8  78.7 ± 0.8
CCCCC(C)=O>>C=C=O.CCCC  +28.1 ± 0.3  92.9 ± 0.3
C=C(O)NCNC=O>>C=C=O.NCNC=O  +16.9 ± 0.6  39.5 ± 0.6
CC(=O)CCCCl>>C=C=O.CCCCl  +28.9 ± 0.5  92.7 ± 0.5
CC(=O)CCCCCl>>C=C=O.CCCCCl  +28.0 ± 0.6  91.3 ± 0.6
CC(=O)CCCCC(C)C>>C=C=O.CCCCC(C)C  +28.4 ± 0.4  93.5 ± 0.4
CC(=O)CCCCC(C)(C)C>>C=C=O.CCCCC(C)(C)C  +28.3 ± 0.4  91.5 ± 0.4
CC(=O)OCCCC(F)(F)F>>C=C=O.OCCCC(F)(F)F  +40.9 ± 0.8  77.6 ± 0.8
CC(C)(C)CCCC=O>>C=C=O.CCC(C)(C)C  +21.1 ± 0.4  85.6 ± 0.4